Calculated barriers (gas phase, electronic energies; relative to separate molecules; closed-shell steps only)

# N[C@@H](O)/C=C(/Br)[C@@H](S)Cl

| product | barrier (kcal/mol) |
|---|---|
| Cl.NC(O)/C=C(/Br)C=S | 32.4 ± 0.7 |
| N=C/C=C(/Br)C(S)Cl.O | 51.7 ± 0.6 |

# B1C2=C1OC2.C=C(O)N=O

| product | barrier (kcal/mol) |
|---|---|
| O/N=C1/CC2=C(BO1)CO2 | 10.9 ± 0.7 |
| C=C(N=O)OBC1=COC1 | 16.7 ± 0.7 |

# C=C1ONC(CC)=C1C

| product | barrier (kcal/mol) |
|---|---|
| CCC(=N)C1(C)CC1=O | 31.4 ± 2.1 |
| C=C1[OH+][N-]C(CC)=C1C | 56.6 ± 0.6 |
| CCc1noc(C)c1C | 72.2 ± 0.6 |
| C/C=C1\NOC(C)=C1C | 92.1 ± 0.6 |

# C=C(C)C(F)(NNS)OC

| product | barrier (kcal/mol) |
|---|---|
| C=C(C)C(F)([NH2+]N[S-])OC | 34.3 ± 0.7 |
| C=C(C)/C(=N\NS)OC.F | 37.8 ± 0.7 |
| C=O.CC(C)=C(F)NNS | 56.3 ± 0.7 |
| C=C(C)/C(F)=N/NS.CO | 58.4 ± 0.7 |

# C[O+]=C1C=CC(=C(C)O)C=C1

| product | barrier (kcal/mol) |
|---|---|
| C.C[O+]=C1C=CC(=C=O)C=C1 | 78.6 ± 0.5 |
| CC(=[OH+])C1=CC(C)C(=O)C=C1 | 80.1 ± 2.1 |
| C=O.CC(=[OH+])c1ccccc1 | 87.7 ± 0.5 |

# O=C(F)C1NO1.OC1(F)OCS1

| product | barrier (kcal/mol) |
|---|---|
| F.O=C(O[C@@]1(F)OCS1)[C@H]1NO1 | 40.6 ± 0.8 |
| O[C@@](F)(O[C@]1(F)OCS1)[C@@H]1NO1 | 43.2 ± 0.8 |

# C=C(C)[C@@]1(O)CCN[C@H]1C=O

| product | barrier (kcal/mol) |
|---|---|
| C=C1C[C@@H](O)[C@@H]2NCC[C@]12O | 44.5 ± 0.8 |
| C[C@@H]1C[C@]2(C=O)NCC[C@]12O | 75.0 ± 0.8 |
| C=CC.O=CC1NCCC1=O | 93.3 ± 0.8 |
| C=N[C@@H](C=O)[C@@](C)(O)C(=C)C | 109.4 ± 0.8 |

# CC1C=CN(C=O)OC1

| product | barrier (kcal/mol) |
|---|---|
| C/C=C/C=N/C=O.C=O | 33.2 ± 0.6 |
| C/C=C\C=N\C=O.C=O | 41.7 ± 0.6 |
| CC(C=O)/C=C\N=C/O | 57.1 ± 0.6 |